Calculated reactions, lowest barriers found (gas phase, no zero-point energy; products apart, ions in contact; closed-shell steps only; machine-learned potential)

reaction, reaction energy, barrier (kcal/mol)
CC(=O)C(=S)CBr >> CC(=O)C1(Br)CS1  +1.1 ± 0.5  43.1 ± 0.5
CC(=O)C(=S)CBr >> CC1(O)S/C1=C\Br  +16.7 ± 0.5  44.7 ± 0.5
CC(=O)C(=S)CBr >> C=C(SBr)C(C)=O  +0.8 ± 0.5  45.3 ± 2.2
CC(=O)C(=S)CBr >> CC1(O)S/C1=C/Br  +17.1 ± 0.5  46.9 ± 0.6
CC(=O)C(=S)CBr >> C=C([O-])C(=[SH+])CBr  +45.9 ± 2.1  57.0 ± 2.1
CC(=O)C(=S)CBr >> CC(=O)/C(S)=C\Br  +3.8 ± 0.5  60.6 ± 0.5
C[C@H](Br)[C@@](C)(O)ON >> C=C(O)C(C)Br.NO  +23.0 ± 0.6  40.2 ± 0.6
C[C@H](Br)[C@@](C)(O)ON >> CC(=O)C(C)Br.NO  +12.2 ± 0.6  46.2 ± 0.6
C[C@H](Br)[C@@](C)(O)ON >> Br.CC(=O)C(C)ON  +14.9 ± 0.6  46.8 ± 0.6
C[C@H](Br)[C@@](C)(O)ON >> Br.C=CC(C)(O)ON  +24.1 ± 0.6  59.5 ± 0.6
C[C@H](Br)[C@@](C)(O)ON >> C/C(Br)=C(/C)ON.O  +22.2 ± 0.6  65.7 ± 0.6
C[C@H](Br)[C@@](C)(O)ON >> C.CC(Br)C(=O)ON  +0.8 ± 0.6  82.2 ± 0.6
C=C(C)C(=C)C(Br)=C=O >> CC1=C(C(Br)=C=O)CC1  +6.0 ± 0.6  41.4 ± 0.6
COO/C(F)=C/SN >> C[O-].N/[S+]=C/C(=O)F  -7.4 ± 2.1  2.2 ± 0.6
COO/C(F)=C/SN >> COC(SN)C(=O)F  -76.3 ± 0.6  2.7 ± 0.6